Isomers by computed energy, kcal/mol (electronic energies, gas phase; best shapes found; machine-learned potential, ±0.6 kcal/mol)

CC(S)CC(=O)CCCl  0.0
CC(S)C/C(O)=C/CCl  10.2
CC(S)C/C(O)=C\CCl  11.3

---

COP(Cl)C(C)(N)C(=O)CN  0.0
COP(/C(O)=C/N)C(C)(N)Cl  17.5
COP(C(=O)CN)C(C)(N)Cl  23.2

---

CC1(C)CCC(N)(N)O1  0.0
CC(C)(O)CCC(=N)N  3.5
CCC(C)(C)OC(=N)N  4.9
CC1(C)CCNC(N)O1  8.3
C=C(C)CCC(N)(N)O  13.0

---

CNC1(O)C=C(C)CCS1  0.0
CC#CC(O)(NC)SCC  33.7
C/C=C1/OC1(NC)SCC  37.2

---

CC(=S)/C(F)=C(/C)C(N)(N)F  0.0
CC(C)(C(F)=C=S)C(N)(N)F  8.8
CC1(C)C(F)=C([S-])NC1([NH3+])F  30.0

---

CC1=CSC(P)C(F)=N1  0.0
CC1CSC(=P)C(F)=N1  0.2
CC1=NC(F)=C(P)SC1  2.5
C=C1CSC(P)C(F)=N1  5.1
C=C(C)/N=C(/F)C(P)=S  24.6
CC1=NC(F)C(P)=[S+][CH-]1  24.8
FC1=C(P)SCC2CN12  26.8

---

C=C1CCSC1=C(C)C  0.0
C#CC1SCCC1(C)C  18.0
C#CC(SCC)=C(C)C  30.6
C#CC1(C(C)C)CCS1  34.2

---

CCC(CC)=C(C)N  0.0
CCC(C)(C=N)CC  0.2
C=C(N)C(CC)CC  0.5
CCC1(C(C)N)CC1  11.1
CCC1(CC)CC1N  12.9
CCC1(CC)[CH-]C1[NH3+]  82.9

---

OC(S)c1ccncc1  0.0
O[C@@H]1S[C@@]12C=CN=CC2  27.2
O[C@@H]1S[C@]12C=CN=CC2  27.3
S[C@@H]1O[C@@]12C=CN=CC2  42.0

---

COC(C=S)(CO)CO  0.0
CO[C@@]1(CO)CO[C@H]1S  7.4
CO[C@@]1(CO)CO[C@@H]1S  8.7